Isomers by computed energy, kcal/mol (gas phase, no zero-point energy; best shapes found; ±0.7 kcal/mol)

| isomer | energy |
|---|---|
| NCC1=C(Br)OCOC1 | 0.0 |
| NC/C(Br)=C1\COCO1 | 1.7 |
| Br[C@H]1OCOC[C@@]12CN2 | 8.0 |

| isomer | energy |
|---|---|
| CC(Cl)([SiH2]O)C(N)=O | 0.0 |
| C[C@]1(Cl)[C@H](O)N[Si@H]1O | 4.7 |
| CC(Cl)([SiH2]O)C(=N)O | 14.8 |

| isomer | energy |
|---|---|
| C=C(CC)/N=C/F | 0.0 |
| CCC1=NC(F)C1 | 5.0 |
| CCC1(F)CC=N1 | 6.6 |

| isomer | energy |
|---|---|
| COC1(S)CCCCOC1 | 0.0 |
| COC1(C)COCCCS1 | 1.8 |
| C=CCOCC(C)(S)OC | 16.9 |

| isomer | energy |
|---|---|
| C=CC(F)=C1C(=O)CCC1=O | 0.0 |
| C=C=C(F)C1=C(O)CCC1=O | 18.6 |
| C#C/C(F)=C1\C(=O)CCC1O | 34.0 |
| C=C1C(F)=C2C(=O)CCC12O | 35.0 |
| C=C=C(F)C1=C(O)CC=C1O | 36.4 |
| C=C=C(F)C(=C=O)C(=O)CC | 38.3 |

| isomer | energy |
|---|---|
| NC(C(=O)O)c1ccco1 | 0.0 |
| N/C(C(=O)O)=C1\C=CCO1 | 9.0 |
| N/C=C1/C=CC(C(=O)O)O1 | 10.4 |
| O=C(O)[C@H]1N[C@@]12CC=CO2 | 23.9 |